Calculated reactions, lowest barriers found (gas phase, electronic energies; reactants and products apart; closed-shell steps only; machine-learned potential, ±0.6 kcal/mol)

product, reaction energy, barrier (kcal/mol)

C=C(CC=S)N(C)N
C=C1CC([S-])[NH2+]N1C	+8	16  (ring closure (ring of 5))
C=C(/C=C/S)N(C)N	0	58  ([1,3] hydrogen shift)
CN([NH3+])C1=C[CH-]SC1	+56	62
CN(N)C1C=CSC1	-13	64
C=C(/C=C\S)N(C)N	-1	64  ([1,3] hydrogen shift)

CB1C=C1CF.CN1CC1CO
CB1[C@@H](CF)[C@@H]1OC[C@H]1CN1C	+8	58  (addition)
C/B=C/[C@@H](CF)[C@@]1(CO)CN1C	-1	72

C[BH2-]N(C#[O+])CB(O)O
CBN(C=O)CB(O)O	-36	14  ([1,3] hydrogen shift)
BN(CB(O)O)C(C)=O	-33	25  ([1,3] shift of a group)
C[BH2-][N+]1=C(O)OB(O)C1	-13	54
CB(O)O.CBN=C=O	-29	65
C[BH2-][NH+]1CB(O)OC1=O	-11	66